Lowest calculated barriers found (gas phase, electronic energies; reactants and products apart; closed-shell steps only; machine-learned potential)

product, barrier, reaction energy (kcal/mol)

CC(=O)NC=S.Cc1csc(N)c1
CC(=O)N[C@H](S)[C@H]1C(=N)SC=C1C	14.8 ± 0.9	-9.7 ± 0.9
C/C(=N/C=S)O[C@H]1SC(N)=C[C@@H]1C	56.7 ± 0.9	23.2 ± 0.9
CC1=CSC(=N)[C@H]1O[C@H](C)NC=S	60.3 ± 0.9	12.1 ± 0.9

CSC1(O)CC1.ClC1=C2CC2=CO1
CSC1(OC2(Cl)OCC3=C2C3)CC1	43.6 ± 0.9	-14.4 ± 0.9
CSC1(O[C@]2(Cl)OC=C3C[C@H]32)CC1	44.2 ± 0.9	-27.3 ± 0.9
CSC1(O[C@H]2O[C@H](Cl)C3=C2C3)CC1	45.0 ± 0.9	-13.6 ± 0.9
CSC1(O[C@H]2OC(Cl)=C3C[C@@H]32)CC1	46.1 ± 0.9	-27.5 ± 0.9
CSC1(OC23COC(Cl)=C2C3)CC1	53.5 ± 0.9	-22.1 ± 0.9

C/C=C(\O)PC.N=C/C(O)=C/F
CC[C@](O)(PC)[C@@H](F)C(=O)C=N	27.6 ± 0.8	-23.1 ± 0.8

CO[C@H]1O[C@H]1C(C)C
COCC(=O)C(C)C	54.5 ± 0.3	-16.9 ± 0.3
COC(=O)CC(C)C	65.0 ± 2.0	-41.1 ± 0.3

C#CP1CCC1.N=C(N)C=O
C=C(NC(=N)C=O)P1CCC1	45.5 ± 0.8	-29.9 ± 0.8

CN=C=C(OC)[SiH2]C
C=O.CNC#C[SiH2]C	55.2 ± 0.6	11.8 ± 0.6
CN=C=C[SiH](C)OC	65.7 ± 0.6	-49.4 ± 0.6
C=NC#C[SiH2]C.CO	72.4 ± 0.6	15.8 ± 0.6

COCC(C)S.COCN=C=O
COC/N=C(/O)SC(C)COC	40.8 ± 0.8	-3.7 ± 0.8
COCNC(=O)CC(S)COC	75.5 ± 0.8	-19.4 ± 0.8
COC/N=C(/O)COCC(C)S	84.8 ± 0.8	-3.4 ± 0.8

O=CC1=C(O)COCO1
O=C1COCO/C1=C/O	5.2 ± 0.4	0.4 ± 0.4
C=C(O)C(=O)C=O.C=O	48.2 ± 0.4	23.1 ± 0.4
O=C=C1OCOCC1=O.[H][H]	61.6 ± 0.4	41.9 ± 0.4

C=C(C#CF)OCC
C=C=C=CF.CC=O	44.5 ± 0.6	2.4 ± 0.6
C=C.CC(=O)C#CF	48.8 ± 0.6	8.5 ± 0.6
C=C1OCC/C1=C/F	60.8 ± 2.1	-47.2 ± 0.6

Cc1cn[nH]c1S.N[C@H]1O[C@@H]1C=O
C[C@@]1([C@@H](O)[C@H]2O[C@@H]2N)C=NNC1=S	14.8 ± 0.9	-12.5 ± 0.9

C[C@]1(F)NN[C@@H]1O
CC(F)(C=O)NN	38.9 ± 0.5	-9.0 ± 0.5
CC1=NNC1O.F	53.1 ± 0.5	11.6 ± 0.5
C=C1NNC1O.F	54.8 ± 0.5	20.8 ± 0.5
CC1(F)C=NN1.O	67.2 ± 0.5	16.9 ± 0.5
C=C(F)C(O)NN	71.8 ± 0.5	4.7 ± 0.5

FC1=NOCN1.N[SiH2]C(N)N
NCO/N=C(/F)NC(N)[SiH2]N	49.2 ± 0.8	-17.4 ± 0.8